Isomers, calculated energies in kcal/mol (gas phase, no zero-point energy; best shapes found; ±0.6 kcal/mol)

C/N=C(/C(=O)CO)C(C)O < CN[C@]1([C@@H](C)O)OCC1=O < C/N=C(\[C@H](C)O)[C@]1(O)CO1
0.0, 10.6, 18.7

CCC1=CC(N)CC1 < C=C(/C=C(/C)N)CC < C=C(CC)CCC=N < C=C(CC)[C@H]1C[C@@H]1N
0.0, 9.7, 13.6, 25.4